Lowest calculated barriers found (gas phase, electronic energies; relative to separate molecules; products apart, ions in contact; closed-shell steps only; from a machine-learned potential)

CC1(O)C(=S)C=C(Cl)/C1=N/N

| product | reaction energy (kcal/mol) | barrier (kcal/mol) | kind |
|---|---|---|---|
| CC1(O)C(S)=CC(Cl)=C1N=N | 15.3 ± 0.8 | 37.7 ± 0.9 |  |
| CC1=C(N=N)C(Cl)=CC1=S.O | 29.1 ± 0.8 | 51.4 ± 0.8 | loss of water |
| CC1(O)C(S)=C=C(Cl)/C1=N/N | 62.2 ± 0.8 | 77.5 ± 0.8 | [1,3] hydrogen shift |
| CC(=O)C(=N\N)/C(Cl)=C\C=S | 14.6 ± 0.8 | 85.2 ± 0.8 |  |
| CC1(O)C(=S)CC(Cl)=C1N=N | 20.8 ± 0.8 | 95.4 ± 0.8 | [1,5] hydrogen shift |

* * *

C=C(C)BCC(C)S

| product | reaction energy (kcal/mol) | barrier (kcal/mol) | kind |
|---|---|---|---|
| C=C(C)BSC(C)C | -23.6 ± 0.6 | 49.2 ± 0.6 |  |
| C=CCBC(=C)C.S | 22.6 ± 0.6 | 66.2 ± 0.6 | loss of hydrogen sulfide |

* * *

C=CCC(=S)S.CC(N)C=S

| product | reaction energy (kcal/mol) | barrier (kcal/mol) | kind |
|---|---|---|---|
| C=C/C=C(/S)SSCC(C)N | -25.2 ± 0.8 | 20.5 ± 0.8 | addition |
| C=CCC(=S)S[C@H](S)[C@H](C)N | -22.9 ± 0.8 | 30.3 ± 0.8 | addition |
| C=CCC(=S)[S-].C=S.CC=[NH2+] | 13.3 ± 0.8 | 44.6 ± 2.1 |  |
| CC(C=S)NCCCC(=S)S | -15.9 ± 0.8 | 55.2 ± 0.8 | addition |

* * *

CC(C)=C(F)C1CS1

| product | reaction energy (kcal/mol) | barrier (kcal/mol) | kind |
|---|---|---|---|
| CC(C)=C(F)/C=C\S | -0.1 ± 0.6 | 49.4 ± 2.1 |  |
| C=C(C)/C(F)=C/CS | 0.0 ± 0.6 | 51.1 ± 0.6 |  |
| C=C(C)/C(F)=C/SC | 1.4 ± 0.6 | 78.1 ± 0.6 |  |

* * *

CCC(C)(C)C(C)(F)C(C)=O

| product | reaction energy (kcal/mol) | barrier (kcal/mol) | kind |
|---|---|---|---|
| C=C(C(C)=O)C(C)(C)CC.F | 15.7 ± 0.8 | 60.2 ± 0.8 | loss of hydrogen fluoride |
| C/C(O)=C(/C)F.CC=C(C)C | 35.2 ± 0.8 | 61.6 ± 0.8 |  |
| C=C(O)C(C)(F)C(C)(C)CC | 12.2 ± 0.8 | 69.7 ± 0.8 | [1,3] hydrogen shift |

* * *

CC(C)([C@H](F)S)[C@]1(C)CC1=O

| product | reaction energy (kcal/mol) | barrier (kcal/mol) | kind |
|---|---|---|---|
| C=C(O)C(=C)C(C)(C)C(F)S | -12.2 ± 0.8 | 46.0 ± 0.8 |  |

* * *

N=C(O)[C@H](F)[C@@H](O)S

| product | reaction energy (kcal/mol) | barrier (kcal/mol) | kind |
|---|---|---|---|
| NC(=O)[C@H](F)[C@@H](O)S | -14.4 ± 0.6 | 34.3 ± 0.6 | [1,3] hydrogen shift |
| N=C(O)C(F)C=S.O | 15.3 ± 0.6 | 41.0 ± 0.6 | loss of water |
| N=C(O)C(F)C=O.S | 15.4 ± 0.6 | 51.9 ± 0.6 | loss of hydrogen sulfide |
| N[C@@]1(O)O[C@@H](S)[C@H]1F | 11.4 ± 0.6 | 57.6 ± 0.6 |  |
| F.N=C(O)/C=C(/O)S | 7.2 ± 0.6 | 69.7 ± 0.6 | loss of hydrogen fluoride |

* * *

CCN(SC=N)S[SiH2]C

| product | reaction energy (kcal/mol) | barrier (kcal/mol) | kind |
|---|---|---|---|
| C/C=N\S[SiH2]C.NC=S | -5.0 ± 0.6 | 49.9 ± 0.6 |  |
| CC[NH+](SC=N)S[SiH-]C | 49.6 ± 0.6 | 52.5 ± 0.6 | [1,3] hydrogen shift |
| C=C.C[SiH2]SNSC=N | 23.2 ± 0.6 | 78.5 ± 0.6 | loss of ethylene |